Easiest reactions found, calculated (gas phase, no zero-point energy; reactants and products apart; closed-shell steps only)

OC1=N[C@H]2CO[C@@H]12

| product | barrier (kJ/mol) | reaction energy (kJ/mol) | kind |
|---|---|---|---|
| OC1=COCC=N1 | 145 ± 9 | -94 ± 2 | ring opening |
| O=C1N[C@H]2CO[C@@H]12 | 203 ± 2 | -63 ± 2 | [1,3] hydrogen shift |
| C=C/N=C(/O)C=O | 216 ± 2 | -110 ± 2 |  |
| O=CC1C=C(O)N1 | 260 ± 9 | -45 ± 2 |  |
| O=C=NC1COC1 | 304 ± 2 | -109 ± 2 |  |

C=CC12C=C1N2.COC1=CPC1

| product | barrier (kJ/mol) | reaction energy (kJ/mol) | kind |
|---|---|---|---|
| C=CC1=CC(P2C=C(OC)C2)N1 | 52 ± 9 | -317 ± 4 |  |

COC(C)=C=C(C=N)C(C)C

| product | barrier (kJ/mol) | reaction energy (kJ/mol) | kind |
|---|---|---|---|
| C=O.CC#CC(C=N)C(C)C | 221 ± 3 | +55 ± 3 | loss of formaldehyde |
| COC1(C)C=C(C(C)C)C=N1 | 424 ± 3 | -125 ± 3 |  |

O=CC#C/C=C/OCCl

| product | barrier (kJ/mol) | reaction energy (kJ/mol) | kind |
|---|---|---|---|
| O=C=C=C=CCOCCl | 261 ± 3 | +29 ± 3 | [1,5] hydrogen shift |
| OC=C=C=C=COCCl | 281 ± 3 | +113 ± 3 | [1,5] hydrogen shift |
| O=C=C=C/C=C/OCCl | 341 ± 3 | -9 ± 3 | [1,3] hydrogen shift |

C#CCC(=S)/N=C/C=C

| product | barrier (kJ/mol) | reaction energy (kJ/mol) | kind |
|---|---|---|---|
| C=C=CC(C=C)N=C=S | 127 ± 3 | -42 ± 3 | [3,3] sigmatropic shift |
| C=C/C=N/c1cccs1 | 184 ± 3 | -192 ± 3 |  |
| C#CC1S/C1=N/CC=C | 251 ± 3 | +82 ± 3 |  |
| C#CCC(=S)NC=C=C | 307 ± 3 | +31 ± 3 | [1,3] hydrogen shift |

CC1=C=C(S)C=N1

| product | barrier (kJ/mol) | reaction energy (kJ/mol) | kind |
|---|---|---|---|
| CC1=CC(=S)C=N1 | 82 ± 9 | -269 ± 9 | [1,3] hydrogen shift |
| CC1=C=NC=C1S | 285 ± 9 | +1 ± 9 | [1,5] shift of a group |